Calculated reaction energies (gas phase, no zero-point energy; reactants and products apart; closed-shell steps only)

C/C=N\C1=CC1.N1=NN2OC2O1

| product | reaction energy (kcal/mol) | kind |
|---|---|---|
| C[C@@H]1N=C2C[C@H]2N2O[C@@H]([O-])N=[N+]12 | -36.9 ± 0.8 |  |


C=C=NC(F)F.O=C1N2CC12Br

| product | reaction energy (kcal/mol) | kind |
|---|---|---|
| C#CN(C(F)F)[C@@]1(O)N2C[C@]21Br | 2.6 ± 0.8 | addition |


CSCCC(=C=O)C=O

| product | reaction energy (kcal/mol) | kind |
|---|---|---|
| CSCCC1=COC1=O | 15.3 ± 0.6 | ring closure (ring of 4) |
| CSC1CC1(C=O)C=O | 8.7 ± 0.6 |  |
| CSCC=C(C=O)C=O | 5.7 ± 0.6 | [1,3] hydrogen shift |
| C=CSC.O=CC#CO | 60.7 ± 0.6 |  |


CC(CO)CC(C)(N)N

| product | reaction energy (kcal/mol) | kind |
|---|---|---|
| CC(=N)CC(C)CO.N | 9.3 ± 0.6 | loss of ammonia |
| C=C(C)CC(C)(N)N.O | 10.9 ± 0.6 | loss of water |
| C[C@@H]1CN[C@@](C)(N)C1.O | 1.3 ± 0.6 | loss of water |
| C.CC(CO)CC(=N)N | 6.7 ± 0.6 | loss of methane |
| CC(=N)N.CC(C)CO | 8.3 ± 0.6 |  |


NC1(F)CSC1=O

| product | reaction energy (kcal/mol) | kind |
|---|---|---|
| NC1(C(=O)F)CS1 | 0.9 ± 0.5 |  |
| F.N=C1CSC1=O | 12.7 ± 0.5 | loss of hydrogen fluoride |
| F.NC1=CSC1=O | 24.3 ± 0.5 | loss of hydrogen fluoride |
| C=C(N)F.O=C=S | -0.5 ± 0.5 | retro-[2+2] cycloaddition |
| O[C@@]12N[C@]1(F)CS2 | 40.8 ± 0.5 |  |
| NC(F)(C#[O+])C[S-] | 61.6 ± 2.1 | ring opening |


CC(C)SC(=S)C(C)O

| product | reaction energy (kcal/mol) | kind |
|---|---|---|
| C=CC.CC(O)C(=S)S | 28.4 ± 0.6 | loss of propene |
| C/C(O)=C(\S)SC(C)C | 2.2 ± 0.6 | [1,3] hydrogen shift |
| CC(C)=S.CC(O)C=S | 29.4 ± 0.6 |  |
| C=CC(=S)SC(C)C.O | 15.0 ± 0.6 | loss of water |
| CC(C)SC=S.CC=O | 21.8 ± 0.6 | loss of acetaldehyde |